Loss of isocyanic acid, calculated (electronic energies, gas phase; products apart; closed-shell steps only; from a machine-learned potential)

(barrier, reaction energy; kJ/mol)
F[C@H]1C[C@]12NO2>>C=CF.N=C=O  99 ± 9  -319 ± 2
C[C@H]1CC[C@]1(N)N=C=O>>CC1CCC1=N.N=C=O  147 ± 3  69 ± 3
CCC(F)(Cl)C(=S)C(N)=O>>CCC(F)(Cl)C=S.N=C=O  339 ± 3  68 ± 3
O=C=NN(C[SiH3])CCl>>N=C=O.[SiH3]/C=N/CCl  261 ± 2  -47 ± 2
C=NC(=C)C(C)(O)OC=N>>C=N/C(C)=C(\C)O.N=C=O  206 ± 3  -32 ± 3
O=C=NN(C[SiH3])CCl>>N=C=O.[SiH3]C/N=C/Cl  256 ± 9  -55 ± 2
C=NC(=C)C(C)(O)OC=N>>C=N/C(C)=C(/C)O.N=C=O  184 ± 3  -51 ± 3